Computed reactions, easiest found (gas phase, no zero-point energy; reactants and products apart; from a machine-learned potential)

reaction, reaction energy, barrier (kcal/mol)
O/C=C/Cl.O=[O+][O-]>>O[C@@H]1OOO[C@H]1Cl  -61.1 ± 0.5  0.6 ± 0.5
CC(=O)O/C=C\O.O=[O+][O-]>>CC(=O)O[C@@H]1OOO[C@@H]1O  -63.6 ± 0.5  3.7 ± 0.4
O/C=C\Oc1ccccc1.O=[O+][O-]>>O=CC(OOO)Oc1ccccc1  -51.1 ± 0.6  7.5 ± 2.1
O/C=C\Oc1ccccc1.O=[O+][O-]>>O/C=C\OC1=C[C@@H]2OOO[C@@H]2C=C1  -23.8 ± 0.8  11.2 ± 0.6
O/C=C\Oc1ccccc1.O=[O+][O-]>>O/C=C\O[C@@]12C=CC=C[C@@H]1OOO2  -27.5 ± 0.7  12.2 ± 0.8
O/C=C\CF.O=[O+][O-]>>O[C@@H]1OOO[C@@H]1CF  -58.5 ± 0.7  3.1 ± 0.7
O/C=C\CF.O=[O+][O-]>>O=CC(CF)OOO  -48.6 ± 0.6  10.4 ± 2.1
O/C=C\CF.O=[O+][O-]>>O/C=C\C(F)OOO  -50.0 ± 0.7  21.2 ± 2.1
C#CC/C=C/O.O=[O+][O-]>>C#CC[C@@H]1OOO[C@H]1O  -61.8 ± 0.4  0.4 ± 0.4
C#CC/C=C/O.O=[O+][O-]>>C#CCC(C=O)OOO  -49.4 ± 0.4  4.3 ± 2.0
C#CC/C=C/O.O=[O+][O-]>>O/C=C/CC1=COOO1  -63.9 ± 0.4  7.5 ± 0.4
CC(=O)O/C=C/O.O=[O+][O-]>>CC(=O)O[C@@H]1OOO[C@H]1O  -65.9 ± 0.4  1.7 ± 0.5
O/C=C\c1ccccc1.O=[O+][O-]>>O[C@@H]1OOO[C@@H]1c1ccccc1  -56.4 ± 0.5  2.7 ± 0.5
O/C=C\c1ccccc1.O=[O+][O-]>>O/C=C\C1=C[C@@H]2OOO[C@@H]2C=C1  -22.8 ± 0.7  12.6 ± 0.6
O/C=C\c1ccccc1.O=[O+][O-]>>O/C=C\C1=CC=C[C@@H]2OOO[C@H]12  -26.1 ± 0.7  13.0 ± 0.5
O/C=C\c1ccccc1.O=[O+][O-]>>O/C=C\[C@@]12C=CC=C[C@@H]1OOO2  -22.4 ± 0.7  13.2 ± 0.6
C=CO.O=[O+][O-]>>OC1COOO1  -59.1 ± 0.2  2.8 ± 0.3
C=CO.O=[O+][O-]>>O=CCOOO  -48.2 ± 0.2  6.6 ± 2.0
CC#C/C=C\O.O=[O+][O-]>>CC#C[C@@H]1OOO[C@@H]1O  -49.9 ± 0.4  7.8 ± 0.4
O=C(O)/C=C/O.O=COO>>O=C(O)[C@@H]1O[C@H]1O.O=CO  -45.3 ± 0.4  20.6 ± 0.4
O/C=C/F.O=COO>>O=CO.O[C@@H]1O[C@H]1F  -61.2 ± 0.6  16.4 ± 0.6
O/C=C/F.O=COO>>O=C[C@@H](F)[C@H](O)OO  -16.2 ± 0.6  18.6 ± 0.6
O/C=C/S.Oc1ccccc1>>O=C1C=CC=C[C@@H]1[C@H](O)CS  -7.8 ± 0.8  30.5 ± 0.8
O/C=C/S.Oc1ccccc1>>O[C@@H](C=S)[C@@]1(O)C=CC=CC1  7.3 ± 0.8  36.5 ± 0.8
O/C=C/S.Oc1ccccc1>>OC1=C[C@@H]2C=C[C@H]1[C@H](O)[C@H]2S  3.5 ± 0.8  38.4 ± 0.8
O/C=C/S.Oc1ccccc1>>OC1=CC=CC[C@@H]1[C@@H](O)C=S  7.0 ± 0.8  38.9 ± 0.8
O/C=C/S.Oc1ccccc1>>O=C[C@@H](S)[C@@H]1C=CC=C(O)C1  1.4 ± 0.8  42.0 ± 0.8
O/C=C/S.Oc1ccccc1>>O/C=C/SC1C=C(O)C=CC1  10.1 ± 0.8  49.6 ± 0.9